Calculated reaction energies (gas phase, no zero-point energy; reactants and products apart; closed-shell steps only; ±2 kJ/mol)

**C=C(C)SCN.CS/C=C1\CO1**
→ C=C(C[C@@H](SC)[C@@H]1CO1)SCN: ΔE -118 kJ/mol


**CN1CNC(=O)C1=O**
→ CN1CN=C(O)C1=O: ΔE 22 kJ/mol
→ C[NH+]1CN=C([O-])C1=O: ΔE 205 kJ/mol
→ C/N=C/NC(=O)C=O: ΔE 109 kJ/mol
→ CN(C=N)C(=O)C=O: ΔE 97 kJ/mol


**NCNP1CCCO1**
→ C=NP1CCCO1.N: ΔE 70 kJ/mol
→ NC/N=P/CCCO: ΔE 147 kJ/mol
→ C=N.NP1CCCO1: ΔE 77 kJ/mol
→ CCCO/P=N/CN: ΔE 59 kJ/mol
→ NCNPCCC=O: ΔE 115 kJ/mol
→ C=CCP(O)NCN: ΔE 36 kJ/mol


**C/C=C(/NO)C(C)F**
→ C[C@H](F)C(=N)[C@@H](C)O: ΔE -168 kJ/mol
→ C=C/C(=C/C)NO.F: ΔE 59 kJ/mol


**CC(C)(Cl)C[SiH3]**
→ C=C(C)C.[SiH3]Cl: ΔE -16 kJ/mol
→ C=C(C)C[SiH3].Cl: ΔE 83 kJ/mol
→ CC(C)=C[SiH3].Cl: ΔE 79 kJ/mol
→ CC(C)C([SiH3])Cl: ΔE 20 kJ/mol
→ CC(C[SiH3])CCl: ΔE 16 kJ/mol
→ CC1(Cl)C[SiH2]C1.[H][H]: ΔE 123 kJ/mol


**C[C@@H]1CC[C@@H](C)[C@](O)(C#N)N1**
→ C[C@H](CC[C@@H](C)N)C(=O)C#N: ΔE 43 kJ/mol
→ C[C@@H]1CC[C@@H](C)C(C#N)=N1.O: ΔE 45 kJ/mol
→ C=CCCC(C)NC(O)=C=N: ΔE 244 kJ/mol
→ C[C@@H]1[CH-]C[C@@H](C)[C@](O)(C#N)[NH2+]1: ΔE 322 kJ/mol
→ C/C=N/[C@@](O)(C#N)[C@H](C)CC: ΔE 67 kJ/mol
→ C.C[C@@H]1CCC=N[C@@]1(O)C#N: ΔE 78 kJ/mol
→ CCCCC(C)/N=C(\O)C#N: ΔE 67 kJ/mol


**C=C1CP/C1=C(\C)O**
→ CC(=O)C1=C(C)CP1: ΔE -45 kJ/mol


**CN1C(P)=CN2[C@@H]1[C@@H]2N**
→ C[N+]1=CC(N)N=C[C-]1P: ΔE -32 kJ/mol
→ CN1C(=P)CN2[C@@H]1[C@@H]2N: ΔE -39 kJ/mol


**C/C(O)=C(\S)CCF**
→ C=C(O)C(=S)CCF.[H][H]: ΔE 121 kJ/mol
→ CC(=O)C(S)CCF: ΔE -44 kJ/mol
→ CC(O)C(=S)CCF: ΔE 2 kJ/mol
→ C=C/C(S)=C(/C)O.F: ΔE 40 kJ/mol
→ CC(=O)/C(S)=C/CF.[H][H]: ΔE 96 kJ/mol
→ C=C(S)C(C)=O.CF: ΔE 54 kJ/mol


**O=C1[C@H]2S[C@@H]12.OC1=NSCN1**
→ O=C(C1CS1)N1CSN=C1O: ΔE -269 kJ/mol
→ OC1=NSCN1[C@]1(O)[C@@H]2S[C@@H]21: ΔE -78 kJ/mol
→ OC1=NCSN1[C@]1(O)[C@@H]2S[C@@H]21: ΔE -46 kJ/mol


**CCCC(C)(Cl)/C(=C\O)SC**
→ CCC/C(C)=C(/C=O)SC.Cl: ΔE 31 kJ/mol
→ C.CCC/C(Cl)=C(\C=O)SC: ΔE 52 kJ/mol
→ CCC.CS/C(C=O)=C(\C)Cl: ΔE 56 kJ/mol


**CN1C=C(CO)CCC1**
→ C=C.C=C(/C=N/C)CO: ΔE 157 kJ/mol
→ C=O.CN1C=CCCC1: ΔE 91 kJ/mol
→ C=CC/C(=C\NC)CO: ΔE 77 kJ/mol
→ C=CCC(/C=N/C)CO: ΔE 72 kJ/mol